[4+2] cycloaddition, calculated reaction energy and barrier (gas phase, no zero-point energy; relative to separate molecules; ±0.8 kcal/mol)

reaction energy, barrier in kcal/mol
C=NC(=O)CC.O=C1C(=S)N(F)N2N=C1O2 → CCC1=NCOC2(O1)C(=S)N(F)N1N=C2O1: -20.2, 12.4
C=CC1=CN1.CC1C=C1CN → C[C@H]1[C@@H]2CC=C3N[C@H]3[C@]12CN: -78.9, 12.4
Clc1cccnc1.S=C=NC1=CC1 → S=C=N[C@]12C[C@H]1[C@@H]1N=C[C@H]2C=C1Cl: -29.6, 18.1
C=C1CPC1=S.O=C1SOC([O-])=C=[S+]1 → [O-]C1=C=[S+]C2(CC3=C(PC3)SO2)SO1: -9.8, 19.3
C=C=C/N=C\O.S/C=C1/CN1 → C=C1C=N[C@H](O)[C@@H](S)[C@]12CN2: -64.5, 22.3
C=C(S)C1=NC1.CC(C)C(F)=S → CC(C)C1(F)CC(S)=C2CN2S1: -12.3, 23.8
C=C=C/N=C\O.S/C=C1/CN1 → C=C1C=N[C@H](O)[C@]2(CN2)[C@H]1S: -66.8, 23.9
C#CC(=S)CO.C#CC(N)CS → NC(CS)C1=CC=C=C(CO)S1: -41.1, 24.2
C#CB(N)CC.CSC(=S)C#N → CCB(N)C1=CSC(SC)=C=N1: -3.7, 27.8
Clc1cccnc1.S=C=NC1=CC1 → S=C=N[C@]12C[C@H]1N1C=C[C@H]2C(Cl)=C1: -8.1, 31.9
C1=C2NOC2=CS1.N/C(Cl)=C(\F)Cl → N[C@]1(Cl)[C@H]2S[C@H](C3=C2ON3)[C@@]1(F)Cl: -11.2, 33.0
C=C(N)PC=O.S=C1C=CC1 → C=C(N)P[C@H]1O[C@@H]2C=C(C2)S1: +25.5, 33.4